Substituent effects on [R]C(C=C)OC=N, computed (gas phase, no zero-point energy; closed-shell steps only; lowest routes found; from a machine-learned potential, ±3 kJ/mol)

R = 4-pyridyl: C=CC(OC=N)c1ccncc1 → C1=NCCC(c2ccncc2)O1

R,barrier relative to R = H / kJ/mol,reaction energy / kJ/mol
trifluoromethoxy,115,-77
phenyl,116,-65
H,0,-60
cyanomethyl,119,-63
4-pyridyl,118,-64
2-oxopropyl,113,-68
trimethylsilyl,6,-59
4-aminophenyl,119,-64
(R = H: 298 kJ/mol)